[1,5] shift of a group: 6 computed examples (electronic energies, gas phase; closed-shell steps only; machine-learned potential, ±0.8 kcal/mol)

reaction energy in kcal/mol
CCOC1(O)C=NC=N1>>CCOC1=NC=NC1O  -6.9
C=NN=C=NC1=CCNC1=C>>C=NC1CNC(=C)/C1=N/C#N  -27.2
C=N/N=C(/SCC)C(O)CC>>CC/C=C(\N=N/CO)SCC  20.7
C=CC1=N[C@@H]([SiH3])C[C@H]1O>>OC1CC=N/C1=C\C[SiH3]  -3.5
C=C/N=C(/NCO)SCCC>>CCCC/C=N/C(=S)NCO  -11.1
N#[N+]c1cccc(C2CC2)c1>>N#[N+]C1=CC2=CCCC1C=C2  51.0